Loss of formaldehyde: 6 computed examples (gas phase, no zero-point energy; products apart; closed-shell steps only; from a machine-learned potential)

(barrier, reaction energy; kcal/mol)
CO/C=C(\CO)C(C)(C)CO | C=O.CO/C=C/C(C)(C)CO | 89.4 ± 0.5 | 19.9 ± 0.4
OCC[C@@H]1[C@@H]2C[C@H]12 | C=O.C[C@@H]1[C@@H]2C[C@H]12 | 92.2 ± 0.3 | 18.3 ± 0.3
CC(OC(O)=S)SCO | C=O.CC(S)OC(O)=S | 58.9 ± 0.6 | 18.9 ± 0.6
COC/N=C(\C)C(C)=C=N | C=NC(C)C(C)=C=N.C=O | 54.2 ± 0.7 | 20.9 ± 0.7
C=CC(C)(OC)C(O)=S | C=C/C(C)=C(/O)S.C=O | 47.4 ± 0.6 | 18.0 ± 0.6
C[C@H](CO)[C@@H]1CS1 | C=O.CCC1CS1 | 93.6 ± 0.5 | 19.5 ± 0.5